Loss of formaldehyde: 14 computed examples (gas phase, electronic energies; products apart; closed-shell steps only; from a machine-learned potential)

reaction energy, barrier in kJ/mol
- O=C=C=C(O)CO → C=O.O=CC#CO: 178 ± 1, 278 ± 1
- NOC=C(CCO)CCO → C=C(CCO)CON.C=O: 98 ± 3, 204 ± 3
- C=CC(CO)CNC → C/C=C\CNC.C=O: 83 ± 2, 195 ± 2
- C#C[C@]1(OC)[C@@H](CC)[C@@]1(F)S → C=C=C1[C@@H](CC)[C@@]1(F)S.C=O: 67 ± 3, 233 ± 3
- C=C1C(=N)CN=CN1OC → C=C1N=CNCC1=N.C=O: -93 ± 3, 189 ± 3
- C/N=N/C(CP)OC → C=O.CN/N=C/CP: 54 ± 2, 204 ± 2
- CO/C=C/N([SiH3])CO → C=O.COC/C=N\[SiH3]: 83 ± 2, 208 ± 2
- O=C=C(Br)NCCCO → C=O.CCNC(Br)=C=O: 86 ± 3, 392 ± 3
- C=N/C(OC)=C(/C)F → C=O.CN=C=C(C)F: 101 ± 2, 234 ± 3
- C=CP(C#CC)OC → C=O.CC#C/P=C/C: 107 ± 2, 222 ± 2
- N=C(NCO)OF → C=O.N=C(N)OF: 85 ± 2, 109 ± 2
- C[C@H]1C[C@H](C=O)C=C[SiH2]1 → C=O.CC1C=CC=C[SiH2]1: 116 ± 3, 305 ± 3
- CC(CCCO)N(C)P → C=O.CCC(C)N(C)P: 79 ± 3, 386 ± 3
- CCOC(=O)N(O)CBr → C=O.CC(=O)N(O)CBr: 103 ± 3, 447 ± 3